Calculated reaction energies (gas phase, electronic energies; products apart; closed-shell steps only; machine-learned potential, ±2 kJ/mol)

reaction, reaction energy (kJ/mol)
C=C(O)CS/C=C(\C)O -> C=C(O)CC(C)(O)C=S | -6
C=C(O)CS/C=C(\C)O -> C=C1CSCC(C)(O)O1 | -67
C=C(O)CS/C=C(\C)O -> C=C(C)O.CC(O)=C=S | 124
C=C(O)CS/C=C(\C)O -> C=C(O)CSCC(C)=O | -55
C[C@](F)(Cl)[C@@H](N)Br -> Br.CC(F)(Cl)C=N | 83
C[C@](F)(Cl)[C@@H](N)Br -> C[C@](Cl)(Br)[C@H](N)F | 12
C[C@](F)(Cl)[C@@H](N)Br -> C=C(F)C(N)Br.Cl | 91
C[C@](F)(Cl)[C@@H](N)Br -> C/C(F)=C(/N)Br.Cl | 92
C[C@](F)(Cl)[C@@H](N)Br -> C=C(Cl)C(N)Br.F | 70
C[C@](F)(Cl)[C@@H](N)Br -> CC(F)Cl.N=CBr | 96
CC(C)C1=NOS1 -> CC1(C)NC1=S=O | -37
CC(C)C1=NOS1 -> CC(C)C#[N+]O[S-] | 212
O=C(F)OC(=O)S -> F.O=C=O.O=C=S | -115
O=C(F)OC(=O)S -> O=C(O)F.O=C=S | -71
O=C(F)OC(=O)S -> O=C(F)OC(O)=S | 30